Calculated reaction path (gas phase, electronic energies; machine-learned potential, ±0.7 kcal/mol)

CC[C@@H]1C[C@H](C)OP(N)C1 → CC[C@@H](CP=N)C[C@H](C)O

Start (Å)
C 0.8 -3.1 -0.1
C 0.5 -2.0 -1.0
C 0.6 -0.6 -0.4
C -0.3 -0.4 0.7
C -0.2 1.0 1.4
C -1.2 1.2 2.5
O -0.5 2.0 0.4
P 0.6 2.2 -0.8
N -0.2 3.1 -1.9
C 0.4 0.5 -1.5
H 0.8 -4.1 -0.6
H 1.8 -3.0 0.3
H 0.1 -3.2 0.7
H -0.5 -2.1 -1.4
H 1.1 -2.0 -1.9
H 1.6 -0.5 -0.1
H -1.4 -0.5 0.4
H -0.1 -1.1 1.5
H 0.8 1.1 1.7
H -1.1 2.2 2.9
H -1.0 0.5 3.3
H -2.2 1.1 2.2
H -0.1 4.1 -1.9
H -1.1 2.8 -2.1
H -0.6 0.4 -1.9
H 1.1 0.4 -2.3

Saddle point (Å), 53.1 kcal/mol above the start
C 1.0 -3.0 0.1
C 0.7 -2.0 -1.0
C 0.7 -0.5 -0.4
C -0.4 -0.3 0.6
C -0.4 1.0 1.3
C -1.6 1.3 2.1
O -0.1 2.1 0.4
P 0.9 2.2 -1.2
N -0.5 2.9 -1.7
C 0.6 0.5 -1.6
H 1.1 -4.0 -0.4
H 1.9 -2.8 0.6
H 0.2 -3.1 0.8
H -0.2 -2.2 -1.5
H 1.5 -2.0 -1.7
H 1.7 -0.4 0.1
H -1.4 -0.4 0.0
H -0.4 -1.1 1.3
H 0.5 1.0 2.0
H -1.5 2.2 2.7
H -1.7 0.5 2.9
H -2.5 1.3 1.5
H -0.3 3.9 -1.8
H -0.9 2.5 -0.4
H -0.4 0.4 -2.0
H 1.3 0.2 -2.4

Product (Å), 40.4 kcal/mol from the start
C 1.1 -2.9 0.1
C 0.8 -1.9 -1.0
C 0.6 -0.4 -0.5
C -0.5 -0.3 0.5
C -0.5 0.9 1.4
C -1.7 1.0 2.3
O -0.3 2.1 0.7
P 1.1 2.2 -1.5
N -0.0 3.0 -2.3
C 0.5 0.5 -1.7
H 1.3 -3.9 -0.3
H 2.0 -2.6 0.7
H 0.3 -3.0 0.9
H -0.2 -2.2 -1.4
H 1.6 -1.9 -1.7
H 1.6 -0.2 0.1
H -1.5 -0.3 -0.1
H -0.6 -1.2 1.2
H 0.5 0.9 2.0
H -1.6 1.9 3.0
H -1.7 0.1 3.0
H -2.6 1.1 1.8
H 0.2 4.0 -2.3
H -1.1 2.3 0.1
H -0.5 0.5 -2.1
H 1.2 0.1 -2.5

Bond lengths, start to saddle to product (Å; atoms in order): O7–P8 1.66, 1.89, 2.56; N9–H24 1.01, 1.49, 2.74; O7–H24 2.75, 1.13, 0.96


C=NC(CC)(CC)CC → C=C.CCC(CC)=NC (loss of ethylene)

Start (Å)
C -0.1 0.9 -2.0
N -0.7 1.0 -0.9
C -0.2 0.2 0.2
C 1.0 -0.7 0.0
C 0.8 -2.0 -0.8
C -1.4 -0.5 0.9
C -2.3 -1.3 -0.1
C 0.2 1.3 1.2
C 1.5 2.2 0.8
H -0.5 1.5 -2.9
H 0.9 0.4 -2.2
H 1.8 -0.1 -0.5
H 1.4 -0.9 1.0
H 0.2 -1.8 -1.7
H 0.2 -2.7 -0.2
H 1.7 -2.4 -1.1
H -2.0 0.3 1.4
H -1.0 -1.2 1.7
H -1.8 -2.1 -0.5
H -3.2 -1.6 0.5
H -2.7 -0.6 -0.9
H -0.6 2.0 1.3
H 0.4 0.9 2.2
H 1.6 3.0 1.5
H 1.4 2.6 -0.2
H 2.4 1.6 0.9

Saddle point (Å), 53.2 kcal/mol above the start
C 0.3 1.3 -1.6
N -0.7 0.8 -0.9
C -0.3 0.0 0.1
C 0.9 -0.9 0.0
C 0.8 -2.0 -1.0
C -1.5 -0.5 1.0
C -2.4 -1.4 0.2
C 0.5 1.4 1.4
C 1.4 2.3 0.6
H -0.0 2.0 -2.4
H 1.1 0.7 -2.0
H 1.8 -0.3 -0.2
H 1.1 -1.3 1.0
H 0.5 -1.6 -2.0
H 0.0 -2.7 -0.7
H 1.7 -2.5 -1.1
H -2.0 0.4 1.4
H -1.1 -1.0 1.8
H -2.0 -2.3 -0.2
H -3.3 -1.6 0.8
H -2.8 -0.8 -0.6
H -0.4 1.9 1.7
H 0.9 0.7 2.0
H 1.1 3.3 0.5
H 1.0 2.0 -0.7
H 2.4 2.1 0.6

Product (Å), 16.7 kcal/mol from the start
C 0.1 0.7 -2.1
N -0.8 0.2 -1.1
C -0.4 -0.5 -0.2
C 1.1 -0.9 0.0
C 1.4 -2.2 -0.7
C -1.3 -1.1 0.9
C -2.8 -0.8 0.6
C 0.2 2.4 1.3
C 1.3 3.0 1.0
H -0.4 1.2 -2.9
H 0.8 -0.0 -2.5
H 1.7 -0.1 -0.3
H 1.3 -1.0 1.1
H 1.3 -2.1 -1.8
H 0.8 -3.0 -0.3
H 2.5 -2.5 -0.5
H -1.0 -0.7 1.8
H -1.1 -2.2 1.0
H -3.1 -1.3 -0.4
H -3.4 -1.3 1.3
H -3.0 0.2 0.5
H -0.7 2.5 0.8
H 0.2 1.7 2.2
H 1.3 3.7 0.2
H 0.8 1.5 -1.6
H 2.2 2.9 1.6

Changing bonds at start, saddle and product (Å; atoms numbered as listed): C3–C8 1.54, 2.04, 3.32; C9–H25 1.09, 1.45, 3.07; C1–H25 2.86, 1.30, 1.09